Addition, calculated (gas phase, no zero-point energy; relative to separate molecules; closed-shell steps only; ±3 kJ/mol)

(barrier, reaction energy; kJ/mol)
COCC(=N)O.CS/N=C\N>>COCC(=O)NC(N)NSC  35  -77
BC(=C)C(C)C.C/C=C(/N)P>>BC(CC/C=C(/N)P)C(C)C  290  -65
CC1(S)C=NC1.CC1C(O)=C1F>>C[C@H]1[C@H](F)[C@@]1(O)[C@@H]1N=C[C@@]1(C)S  126  -239
C=C=NCCN.CN1CPC1>>C[C]N(CCN)P1CN(C)C1  142  +8
C[C@H]1N[Si@@H]1C.N=C=C1NC1=O>>C[C@H]1N[Si@@]1(C)OC1=C(C=N)N1  110  -146
BrC1=NOC2=C1S2.C=CC/C=C\O>>C=CC[C@H](C=O)[C@]12ON=C(Br)[C@H]1S2  -2  -376
C#CC1CC=N1.C=C1NC1=C>>C#CC1=N[C@H](C[C@H]2NC2=C)C1  137  -163